Calculated reactions, lowest barriers found (electronic energies, gas phase; products apart; closed-shell steps only; from a machine-learned potential)

product, barrier, reaction energy (eV)

C=CC(N)(F)/C(Br)=C/C
C=CC(=N)/C(Br)=C/C.F	1.79 ± 0.03	0.47 ± 0.03
C=C/C(N)=C(/Br)C(C)F	1.91 ± 0.03	-0.11 ± 0.03
C=[C-]C([NH3+])(F)/C(Br)=C/C	3.23 ± 0.03	3.06 ± 0.03
C/C=C(\Br)[C@]1(F)N[C@H]1C	3.33 ± 0.03	0.56 ± 0.03
C=C/C(F)=C(/Br)C=C.N	3.34 ± 0.03	0.83 ± 0.03
C/C=C(/N)F.CC#CBr	3.41 ± 0.03	1.85 ± 0.03
C=C[C@]1(F)N[C@]1(Br)CC	3.63 ± 0.03	0.64 ± 0.03

CC[C@H]1SCC[C@@H]2O[C@H]12
CCC1SCCCC1=O	2.61 ± 0.09	-1.10 ± 0.03
CCC1=CC(O)CCS1	2.63 ± 0.03	-0.66 ± 0.03
CC[C@H]1SCC=C[C@@H]1O	2.77 ± 0.03	-0.51 ± 0.03
CCC1CC(=O)CCS1	2.81 ± 0.09	-1.12 ± 0.03